Isomers, calculated energies in eV (gas phase, no zero-point energy; best shapes found)

| isomer | energy |
|---|---|
| N#CNCCF | 0.00 |
| N=C=NCCF | 0.16 ± 0.02 |
| N=C(F)N1CC1 | 0.59 ± 0.02 |

| isomer | energy |
|---|---|
| CO/C=N\C=N/S | 0.00 |
| CO/C=N\C=[NH+]\[S-] | 0.16 ± 0.09 |
| COC1N/C1=N/S | 1.38 ± 0.09 |
| CO/C=[NH+]/C=N/[S-] | 1.40 ± 0.09 |
| CO[C@@H]1N[C@H]1N=S | 1.53 ± 0.09 |

| isomer | energy |
|---|---|
| CCC(=S)C(F)C(=O)F | 0.00 |
| CCC(=S)O/C(F)=C/F | 1.09 ± 0.03 |
| C/C=C(\S)O/C(F)=C/F | 1.60 ± 0.03 |

| isomer | energy |
|---|---|
| C[Si](N)(Cl)C1CC1 | 0.00 |
| C[Si@@]1(N)CC[C@@H]1Cl | 1.29 ± 0.02 |
| CCC(Cl)[Si](C)=N | 2.48 ± 0.02 |
| C=[Si](N)CCCCl | 2.54 ± 0.02 |

| isomer | energy |
|---|---|
| C=C1C=NC(C)N1N | 0.00 |
| C=C/C=N\[C-](C)[NH+]=N | 1.21 ± 0.03 |
| C=C=C/N=C(/C)NN | 1.35 ± 0.03 |

| isomer | energy |
|---|---|
| C=C(C=S)OC(C)=O | 0.00 |
| CC(=O)OC(C)=C=S | 0.38 ± 0.02 |
| CC(=O)OC1=C(S)C1 | 1.61 ± 0.02 |

| isomer | energy |
|---|---|
| C=C1CCCB(C)O1 | 0.00 |
| C=CCCC1OB1C | 1.68 ± 0.02 |
| C=C1CCC(BC)O1 | 2.29 ± 0.02 |
| C/B=C/CCC(C)=O | 2.77 ± 0.02 |
| C/[BH-]=C1/CCC(C)=[O+]1 | 3.33 ± 0.03 |

| isomer | energy |
|---|---|
| CSCC#[O+] | 0.00 |
| OC12C[S+]1C2 | 0.01 ± 0.02 |
| C/[S+]=C1/CO1 | 0.88 ± 0.02 |

| isomer | energy |
|---|---|
| Cc1ccc(C=N)o1 | 0.00 |
| CC1=CCC(=C=N)O1 | 1.49 ± 0.02 |
| CC1=CCC2(C=N2)O1 | 1.73 ± 0.03 |
| CC(=O)C1CC1=C=N | 1.86 ± 0.02 |
| CC1=[O+][C-](C#N)CC1 | 1.97 ± 0.03 |
| C=C1O[C@@]2(C=N)C[C@@H]12 | 2.32 ± 0.02 |

| isomer | energy |
|---|---|
| CNC=C(C=O)C=O | 0.00 |
| C/N=C/C(C=O)=C\O | 0.24 ± 0.02 |
| C/N=C\C(C=O)=C/O | 0.91 ± 0.02 |
| C/N=C/C(C=O)C=O | 0.91 ± 0.02 |